Computed reactions, easiest found (electronic energies, gas phase; products apart)

reaction, barrier, reaction energy (eV)
CCC(F)N(C)C#N -> C/C=C/N(C)C#N.F | 2.31 ± 0.02 | +0.72 ± 0.02
CCC(F)N(C)C#N -> C/C=C\F.CN=C=N | 2.74 ± 0.02 | +1.31 ± 0.02
CCC(F)N(C)C#N -> CCC(F)C1=NN1C | 3.81 ± 0.09 | +2.50 ± 0.02
CCC(F)N(C)C#N -> CCC(F)N1CC1=N | 4.69 ± 0.03 | +1.23 ± 0.02